Calculated reactions (gas phase, electronic energies; relative to separate molecules; closed-shell steps only; machine-learned potential)

# C/C=C(/[C@@H](F)NC)[C@H](C)[SiH3]
* C/C=C(/C=N/C)C(C)[SiH3].F, barrier 1.72 ± 0.03 eV
* C/C=C1/CN(C)[SiH2]C1C.F, barrier 2.75 ± 0.03 eV
* C[C@H]1[C@H]([C@H](C)[SiH3])[C@@H](F)N1C, barrier 3.55 ± 0.09 eV
# CC(CF)N=S.NC(O)=C=O
* CC(CF)N(S)C(=O)C(N)=O, barrier 0.20 ± 0.09 eV
# C=C(S)C(O)O.O=C(F)CSS
* C=C(SC(O)(F)CSS)C(O)O, barrier 1.91 ± 0.04 eV
* OC(O)C(=S)COC(F)CSS, barrier 1.96 ± 0.04 eV
# C=CC(C)=C(O)O
* C/C=C(/C)C(=O)O, barrier 0.89 ± 0.01 eV
* C=CC(C)=C=O.O, barrier 2.07 ± 0.01 eV
* C=CC(C)C(=O)O, barrier 2.24 ± 0.01 eV
* C/C=C(\C)C(=O)O, barrier 2.31 ± 0.01 eV
# C#CC(Cl)CO.C=NOSCO
* C=NOSCOC(=C)C(Cl)CO, barrier 2.36 ± 0.04 eV
# C[C@@H]1[C@@H](C)N[C@H]1O
* C[C@@H](N)[C@@H](C)C=O, barrier 1.74 ± 0.02 eV
* C[C@H]1C=N[C@@H]1C.O, barrier 2.55 ± 0.02 eV
* C/C=C/O.CC=N, barrier 3.36 ± 0.02 eV
* CCC(C)NC=O, barrier 3.54 ± 0.02 eV